Calculated reactions, lowest barriers found (gas phase, electronic energies; reactants and products apart)

Start: C/C(F)=C1/CS1.ClC1(Br)C=CC1
1. C=C(F)[C@]1([C@@H]2C[C@@](Cl)(Br)C2)CS1; activation energy 27.8 ± 0.8 kcal/mol, energy change -39.6 ± 0.8 kcal/mol  (addition)
2. CC1(F)[C-]2C[S+]2C2CC(Cl)(Br)C21; activation energy 31.4 ± 0.8 kcal/mol, energy change 1.8 ± 0.9 kcal/mol  ([3+2] cycloaddition)
3. C=C(F)[C@]1([C@H]2CC[C@]2(Cl)Br)CS1; activation energy 35.8 ± 0.8 kcal/mol, energy change -37.2 ± 0.8 kcal/mol  (addition)

Start: CC1CC/C(=N/S)C1=O
1. CC1CCC(N=S)=C1O; activation energy 12.8 ± 0.6 kcal/mol, energy change 11.7 ± 0.6 kcal/mol  ([1,5] hydrogen shift)
2. C/C=C/C/C(C=O)=N/S; activation energy 82.1 ± 0.7 kcal/mol, energy change 24.0 ± 0.6 kcal/mol
3. C=CC(C)C(O)=C=NS; activation energy 105.0 ± 2.1 kcal/mol, energy change 47.4 ± 0.6 kcal/mol

Start: C/C(Br)=N\CN.N#CC1=CNS1
1. C=C(Br)N(CN)C(=N)C1=CNS1; activation energy 39.2 ± 0.8 kcal/mol, energy change -0.1 ± 0.8 kcal/mol  (addition)
2. C/C(Br)=N\CNC(=N)C1=CNS1; activation energy 53.1 ± 0.8 kcal/mol, energy change -11.2 ± 0.8 kcal/mol  (addition)
3. C[C@]1(Br)[C@@H]2NSC2=C=NN1CN; activation energy 60.9 ± 0.8 kcal/mol, energy change 45.1 ± 0.8 kcal/mol  ([4+2] cycloaddition)

Start: CC1(C)[C@H]2O[C@]21C
1. CC(=O)C=C(C)C; activation energy 19.9 ± 0.3 kcal/mol, energy change -57.7 ± 0.3 kcal/mol
2. CC(C)=C(C)C=O; activation energy 19.9 ± 0.3 kcal/mol, energy change -53.2 ± 0.3 kcal/mol

Start: C/C(O)=C/P(F)CO
1. CC(=O)/C=P/CO.F; activation energy 36.9 ± 0.6 kcal/mol, energy change 32.4 ± 0.6 kcal/mol  (loss of hydrogen fluoride)
2. C=O.CC(O)/C=P/F; activation energy 48.8 ± 0.6 kcal/mol, energy change 27.5 ± 0.6 kcal/mol  (loss of formaldehyde)
3. C=O.CC(O)/C=P\F; activation energy 49.7 ± 0.6 kcal/mol, energy change 27.2 ± 0.6 kcal/mol  (loss of formaldehyde)
4. CC(=O)/C=P/F.CO; activation energy 52.5 ± 0.6 kcal/mol, energy change 18.4 ± 0.6 kcal/mol  (loss of methanol)
5. CC1(O)CP(F)CO1; activation energy 60.7 ± 0.6 kcal/mol, energy change -15.0 ± 0.6 kcal/mol
6. C=C(O)/C=P/CO.F; activation energy 70.0 ± 0.6 kcal/mol, energy change 41.5 ± 0.6 kcal/mol  (loss of hydrogen fluoride)

Start: C[C@]1(O)[C@H]2CCN21
1. CC1=NCCC1O; activation energy 40.8 ± 2.1 kcal/mol, energy change -37.5 ± 0.5 kcal/mol